[4+2] cycloaddition: 6 computed examples (gas phase, electronic energies; relative to separate molecules; from a machine-learned potential, ±0.8 kcal/mol)

(barrier, reaction energy; kcal/mol)
C1=COC=CN=1.C=CC(C)=S | CC1=CCC2=NC=COC2S1 | 0 | -85
N=CC#CCS.O=COC=O | O=COC1ONC=C=C1CS | 53 | +40
COC1=CCP1.N#CC=O | CO[C@@]12OC=C=N[C@@H]1CP2 | 44 | +25
Br/C=C\C1=CC1.PN1OC1=C=S | PN1O/C1=C1/S[C@@H]2CC2=C[C@H]1Br | 5 | -63
C=CN=N.NC(=S)CBr | NC1(CBr)NN=CCS1 | 16 | -24
C=NC(=C)CO.CC1CSC1=O | C[C@@H]1CS[C@]12CC(CO)=NCO2 | 26 | -24